Lowest calculated barriers found (electronic energies, gas phase; products apart; closed-shell steps only; from a machine-learned potential)

From COC(C)(OC)C(C)(C)C

| product | barrier (kJ/mol) | reaction energy (kJ/mol) | kind |
|---|---|---|---|
| C=C(OC)C(C)(C)C.CO | 247 ± 2 | 67 ± 2 | loss of methanol |
| C.C=O.CC(=O)C(C)(C)C | 368 ± 2 | 35 ± 2 |  |
| C.COC1(OC)CC1(C)C | 462 ± 9 | 108 ± 2 | loss of methane |